Calculated relative energies of isomers, kcal/mol (electronic energies, gas phase; best shapes found; from a machine-learned potential, ±0.6 kcal/mol)

N[C@@]1(F)N=CO[C@@H]1[SiH2]O  0
N[C@@]1(F)N[C@@H]2O[SiH2][C@H]1O2  12
NC1=COCN1O[SiH2]F  19
N/C(=C/F)N1CO[SiH2]O1  45
N[C@]1(F)[C@@H]2OCN1O[SiH2]2  58

---

C=C1CC(C(=S)Cl)CC1=S  0
C=C1CC=C(Cl)SSC1=C  6
C=C1SS[C@]2(Cl)C[C@@]13C[C@H]32  34

---

COCO[P+](O)(O)O[SiH2]C  0
COCO[SiH2]CO[PH+](O)O  51
COCO[P+](O)(O)OC[SiH3]  53
C[O+]1CO[PH](O)(O)OC[SiH2]1  69
COC[O+]([SiH3])P1(O)(O)CO1  86
COCOP(=O)([OH2+])OC[SiH3]  88

---

NC1=CCC(S)C1  0
C/C=C(N)\C=C\S  14
C=C/C(N)=C\CS  16
C=CC1(N)CCS1  16
C/C=C(/N)CC=S  16
C=C[C@]1(N)C[C@@H]1S  28